Computed reactant, transition state and product (electronic energies, gas phase; from a machine-learned potential, ±0.6 kcal/mol)

O=C(O)/N=C\C=C/F → N=C/C=C\F.O=C=O (loss of carbon dioxide)

Reactant (Å):
C -0.09 0.14 2.39
C -0.15 -0.19 1.10
C 0.39 0.69 0.08
N 0.42 0.55 -1.20
F 0.45 1.28 2.81
C -0.13 -0.61 -1.81
O -0.65 -1.56 -1.29
O -0.01 -0.53 -3.14
H -0.47 -0.46 3.20
H -0.61 -1.13 0.83
H 0.84 1.61 0.45
H 0.43 0.31 -3.32

Transition state (Å), 31.3 kcal/mol above it:
C -0.02 0.26 2.32
C -0.12 -0.13 1.05
C 0.39 0.69 -0.03
N 0.31 0.36 -1.26
F 0.54 1.42 2.66
C -0.27 -0.88 -1.90
O -0.78 -1.80 -1.33
O -0.01 -0.56 -3.12
H -0.37 -0.30 3.17
H -0.58 -1.08 0.81
H 0.85 1.64 0.21
H 0.48 0.50 -2.47

Product (Å), at -13.2 kcal/mol:
C 0.01 0.33 2.35
C -0.02 0.05 1.05
C 0.51 0.94 0.02
N 0.44 0.60 -1.21
F 0.55 1.46 2.81
C -0.68 -1.75 -2.43
O -0.98 -2.19 -1.40
O -0.40 -1.35 -3.49
H -0.37 -0.30 3.13
H -0.47 -0.88 0.73
H 0.96 1.87 0.36
H 0.86 1.32 -1.80

Changing bonds at start, saddle and product (Å; atoms numbered as listed): N4–C6 1.43, 1.51, 2.87; O8–H12 0.96, 1.33, 3.40; N4–H12 2.13, 1.24, 1.02


C=C(O)/C(=C\C)CSN → C=C(O)C(=C)C(C)[NH2+][S-] ([2,3] sigmatropic shift)

Reactant (Å):
C 0.60 -2.40 0.14
C 0.16 -1.39 -0.62
O -0.52 -1.62 -1.79
C 0.38 0.04 -0.35
C -0.37 1.04 -0.84
C -1.62 0.97 -1.66
C 1.53 0.39 0.55
S 1.16 0.27 2.33
N 0.04 1.55 2.47
H 0.43 -3.43 -0.14
H 1.09 -2.21 1.08
H -0.64 -2.57 -1.88
H -0.05 2.03 -0.57
H -2.28 1.79 -1.38
H -1.38 1.10 -2.72
H -2.15 0.04 -1.56
H 1.85 1.41 0.36
H 2.38 -0.28 0.40
H 0.36 2.21 3.16
H -0.87 1.20 2.72

Transition state (Å), 31.1 kcal/mol above it:
C 0.34 -2.30 0.19
C 0.21 -1.31 -0.69
O -0.47 -1.44 -1.88
C 0.76 0.05 -0.51
C -0.13 1.14 -0.34
C -1.56 1.13 -0.80
C 2.01 0.22 0.04
S 1.15 0.62 2.36
N -0.29 1.11 1.56
H -0.05 -3.29 -0.00
H 0.85 -2.12 1.13
H -0.83 -2.32 -1.92
H 0.35 2.12 -0.38
H -2.12 1.94 -0.34
H -1.60 1.26 -1.89
H -2.04 0.18 -0.57
H 2.44 1.21 0.09
H 2.69 -0.61 0.14
H -0.56 2.05 1.81
H -1.06 0.47 1.72

Product (Å), at +16.6 kcal/mol:
C 0.19 -2.20 0.56
C 0.13 -1.34 -0.46
O -0.57 -1.54 -1.62
C 0.79 -0.01 -0.42
C -0.04 1.14 0.08
C -1.26 1.43 -0.79
C 2.07 0.15 -0.76
S 0.80 0.83 2.73
N -0.49 0.83 1.47
H -0.32 -3.16 0.51
H 0.76 -1.95 1.43
H -0.97 -2.41 -1.58
H 0.60 2.02 0.17
H -1.82 2.28 -0.39
H -0.94 1.67 -1.80
H -1.91 0.56 -0.85
H 2.55 1.11 -0.68
H 2.66 -0.69 -1.12
H -1.20 1.51 1.75
H -0.93 -0.09 1.46

Bond lengths, start to saddle to product (Å; atoms in order): C7–S8 1.82, 2.50, 3.78; C5–N9 3.37, 1.91, 1.50


C=C(C)C1(Cl)CN1 → C=C(C)C1=NC1.Cl (loss of hydrogen chloride)

Reactant (Å):
C -0.46 -1.04 1.40
C 0.30 -0.31 0.59
C 1.80 -0.38 0.54
C -0.33 0.66 -0.35
Cl -0.08 2.35 0.14
C -1.55 0.38 -1.13
N -0.21 0.38 -1.77
H -1.53 -0.95 1.40
H -0.02 -1.75 2.08
H 2.23 0.58 0.78
H 2.12 -0.65 -0.47
H 2.17 -1.13 1.24
H -2.21 1.22 -1.32
H -2.01 -0.59 -1.06
H -0.07 1.24 -2.28

Transition state (Å), 36.5 kcal/mol above it:
C -0.42 -1.07 1.53
C 0.30 -0.51 0.55
C 1.79 -0.37 0.52
C -0.45 -0.03 -0.57
Cl 0.17 2.64 -0.16
C -1.70 0.34 -1.22
N -0.31 0.40 -1.78
H -1.50 -1.11 1.48
H 0.06 -1.48 2.41
H 2.03 0.70 0.52
H 2.20 -0.81 -0.39
H 2.23 -0.86 1.38
H -2.12 1.27 -0.89
H -2.32 -0.40 -1.69
H 0.20 1.29 -1.90

Product (Å), at +11.2 kcal/mol:
C -0.40 -1.65 1.32
C 0.15 -0.65 0.61
C 1.57 -0.20 0.70
C -0.69 0.05 -0.33
Cl 1.84 2.89 -1.81
C -1.97 0.27 -0.98
N -0.63 1.00 -1.16
H -1.43 -1.91 1.20
H 0.19 -2.20 2.04
H 1.63 0.86 0.92
H 2.08 -0.36 -0.25
H 2.10 -0.75 1.47
H -2.75 0.84 -0.48
H -2.28 -0.36 -1.81
H 0.75 2.19 -1.66

Changing bonds at start, saddle and product (Å; atoms numbered as listed): C4–Cl5 1.78, 2.77, 4.08; N7–H15 1.01, 1.04, 1.89; Cl5–H15 2.66, 2.21, 1.30